Calculated reaction energies (electronic energies, gas phase; reactants and products apart; closed-shell steps only)

reactant: CC(C)/C(=[N:1]\C)[OH:2]
product: CC(C)C([NH:1]C)=[O:2]
bonds: broken O2-H3; formed N1-H3
reaction energy: -14.4 ± 0.5 kcal/mol

reactant: CSC/[N:1]=C(\NN)[S:2][CH2:3][OH:4]
product: CSC[NH:1]C(NN)=[S:2].[CH2:3]=[O:4]
bonds: broken S2-C3, O4-H5; formed N1-H5
reaction energy: +3.6 ± 0.7 kcal/mol

reactant: NN/[C:4](=N\[CH2:3][S:2][CH3:1])SCO
product: NN[CH:4](N=[CH2:3])SCO.[CH2:1]=[S:2]
bonds: broken C1-H5, S2-C3; formed C4-H5
reaction energy: +39.1 ± 0.7 kcal/mol

reactant: CSC/N=C(\NN)[S:1][CH2:2][OH:3]
product: CSC/N=C(\NN)[SH:1].[CH2:2]=[O:3]
bonds: broken S1-C2, O3-H4; formed S1-H4
reaction energy: +24.8 ± 0.7 kcal/mol

reactant: CCC1=[N:1]CC1.O=[C:2]1C2=CC2[S:3]1
product: CCC1=[N+:1]([C:2](=O)C2=CC2[S-:3])CC1
bonds: broken C2-S3; formed N1-C2
reaction energy: -15.4 ± 0.9 kcal/mol

reactant: CO[CH:1]1CCN1[NH2:2]
product: CO[C-:1]1CCN1[NH3+:2]
bonds: broken C1-H3; formed N2-H3
reaction energy: +72.4 ± 0.5 kcal/mol

reactant: C[O:1][CH:2]1CC[N:3]1[NH2:4]
product: C[OH+:1][CH-:2]CC[N:3]=[NH:4]
bonds: broken C2-N3, N4-H5; formed O1-H5
reaction energy: +70.4 ± 0.5 kcal/mol

reactant: CO[N:1]=[C:2]=NO.F[CH2:3][F:4]
product: CO[N:1](/[C:2](=N/O)[F:4])[CH2:3]F
bonds: broken C3-F4; formed N1-C3, C2-F4
reaction energy: -29.4 ± 0.7 kcal/mol

reactant: O[C:1]12NN=C(P(F)C1=S)[O:2]2
product: O[c:1]1[nH+]nc(=[O:2])p(F)c1[S-]
bonds: broken C1-O2
reaction energy: -36.4 ± 0.7 kcal/mol

reactant: OC12OC(=N[NH:1]1)P(F)C2=[S:2]
product: OC12OC(=P(F)=C1[SH:2])N=[N:1]2
bonds: broken N1-H3; formed S2-H3
reaction energy: +28.6 ± 2.1 kcal/mol